Lowest calculated barriers found (electronic energies, gas phase; reactants and products apart; from a machine-learned potential)

**CC(=O)O/N=C\OF**
* CC(=O)F.O=CN=O, activation energy 24.3 ± 2.1 kcal/mol   energy change -55.9 ± 2.1 kcal/mol
* CC(=O)ON=C=O.F, activation energy 61.1 ± 0.6 kcal/mol   energy change -83.0 ± 0.6 kcal/mol
**CNC1=NCS1.S=CN1CS1**
* CN(C1=NCS1)C(S)N1CS1, activation energy 26.1 ± 0.8 kcal/mol   energy change -16.4 ± 0.8 kcal/mol
* CNC1(SCN2CS2)N=CS1, activation energy 36.9 ± 0.8 kcal/mol   energy change -8.8 ± 0.8 kcal/mol
**CC1=C(F)OC(F)=C=N1**
* C/C(=N/C#CF)C(=O)F, activation energy 16.0 ± 0.6 kcal/mol   energy change -19.0 ± 0.7 kcal/mol
* C[C@]12C3=C(F)O[C@@]1(F)N32, activation energy 55.2 ± 0.7 kcal/mol   energy change 33.8 ± 0.7 kcal/mol
* Cc1nc(F)[c-][o+]c1F, activation energy 70.2 ± 0.7 kcal/mol   energy change -14.0 ± 0.6 kcal/mol
* C=C=C(F)OC(F)C#N, activation energy 74.4 ± 0.6 kcal/mol   energy change -20.6 ± 0.6 kcal/mol
* CC1=NC#COC1(F)F, activation energy 88.1 ± 2.2 kcal/mol   energy change 24.3 ± 0.6 kcal/mol
**C=C(N)C(O)Br.[SiH3][SiH]1C=C1**
* N/C(C[C@H]1C[Si@H]1[SiH3])=C(\O)Br, activation energy 26.4 ± 0.8 kcal/mol   energy change -27.4 ± 0.7 kcal/mol
* C=C(N)[C@H](Br)O[C@H]1C[Si@@H]1[SiH3], activation energy 53.7 ± 0.7 kcal/mol   energy change -17.4 ± 0.7 kcal/mol
* N[C@]1(Br)C[C@H]2[C@@H]([C@@H]1O)[Si@@H]2[SiH3], activation energy 55.6 ± 0.7 kcal/mol   energy change -46.1 ± 0.7 kcal/mol